Calculated reaction energies (gas phase, electronic energies; reactants and products apart; closed-shell steps only; from a machine-learned potential)

Start: COC(O)N(C)C(C)C

| product | reaction energy (kcal/mol) | kind |
|---|---|---|
| CNC(C)C.COC=O | -0.1 ± 0.6 |  |
| C=CC.CNC(O)OC | 18.7 ± 0.6 | loss of propene |
| C.C=CN(C)C(O)OC | 16.0 ± 0.6 | loss of methane |

* * *

Start: C[C@@H](CN)[C@@H](C)CON

| product | reaction energy (kcal/mol) | kind |
|---|---|---|
| C=C(C)C(C)CON.N | 11.2 ± 0.6 | loss of ammonia |
| C=N.CCC(C)CON | 20.7 ± 0.6 |  |

* * *

Start: C=C=C(/C=C1/CS1)CC

| product | reaction energy (kcal/mol) | kind |
|---|---|---|
| C#C/C(=C\C1CS1)CC | -6.8 ± 0.6 | [1,5] hydrogen shift |

* * *

Start: FC#CC#CC1CN1

| product | reaction energy (kcal/mol) | kind |
|---|---|---|
| FC1=C=C=C=CCN1 | 5.4 ± 0.6 | [1,5] shift of a group |
| C/N=C/C#CC#CF | -11.0 ± 0.6 |  |
| C=NCC#CC#CF | -8.0 ± 0.6 |  |
| FC=C=C=C1C2CN12 | 9.4 ± 0.6 |  |
| FC=C=C=C=C1CN1 | 1.5 ± 0.6 | [1,5] hydrogen shift |
| N=CC=C=CC#CF | -16.2 ± 0.6 |  |
| C#CC#CF.C1=NC1 | 35.6 ± 0.6 |  |

* * *

Start: NC1=C2CC2S1.NCCC1=CC1

| product | reaction energy (kcal/mol) | kind |
|---|---|---|
| N=C1S[C@@H]2C[C@]12C1(CCN)CC1 | -95.3 ± 0.8 | addition |
| N=C1S[C@@H]2C[C@]12[C@@H]1C[C@H]1CCN | -94.0 ± 0.8 | addition |

* * *

Start: C=C(N)N(C=S)C(C)C

| product | reaction energy (kcal/mol) | kind |
|---|---|---|
| CC(C)[N+]1=C(N)CC1[S-] | 19.0 ± 0.6 | ring closure (ring of 4) |
| C/C(N)=N/C=S.C=CC | 11.7 ± 0.6 | loss of propene |
| CC(=N)N(C=S)C(C)C | -5.2 ± 0.6 | [1,3] hydrogen shift |
| C=C([NH-])[NH+](C=S)C(C)C | 52.5 ± 0.7 | [1,3] hydrogen shift |
| CC(C)C/C(N)=N/C=S | -13.5 ± 0.6 | [1,3] shift of a group |
| C#CN.CC(C)/N=C\S | 49.3 ± 0.6 |  |

* * *

Start: C=C(S)CSC(C)(C)F

| product | reaction energy (kcal/mol) | kind |
|---|---|---|
| C=C(S)CSC(=C)C.F | 15.9 ± 0.6 | loss of hydrogen fluoride |
| CC(=S)CSC(C)(C)F | -3.9 ± 0.6 | [1,3] hydrogen shift |
| C#CCSC(C)(C)F.S | 35.9 ± 0.6 | loss of hydrogen sulfide |
| C=C=S.CSC(C)(C)F | 24.3 ± 0.6 |  |
| C[C@@]1(S)CS[C@](C)(F)C1 | -19.4 ± 0.6 |  |

* * *

Start: C=C(NN)[C@@](C)(F)[C@@H](C)O

| product | reaction energy (kcal/mol) | kind |
|---|---|---|
| C[C@@H](O)[C@@]1(C)C/C1=N\N.F | 24.3 ± 0.7 | loss of hydrogen fluoride |
| C/C(=N/N)[C@@](C)(F)[C@@H](C)O | -9.4 ± 0.7 | [1,3] hydrogen shift |
| C=CC(C)(F)C(=C)NN.O | 15.1 ± 0.7 | loss of water |
| C=C(NN)C(C)F.CC=O | 15.1 ± 0.7 | loss of acetaldehyde |

* * *

Start: N=C/C(=N/C=S)C(=O)SN

| product | reaction energy (kcal/mol) | kind |
|---|---|---|
| N=C[C@@]12N=CS[C@]1(SN)O2 | 7.4 ± 0.7 |  |
| N=C/C(N=C=S)=C(/O)SN | -14.9 ± 0.7 | [1,5] hydrogen shift |
| N=CC1=NCSNSC1=O | -0.5 ± 0.7 |  |

* * *

Start: CC(N)(CN)CN

| product | reaction energy (kcal/mol) | kind |
|---|---|---|
| CC([NH3+])([CH-]N)CN | 63.1 ± 0.5 | [1,3] hydrogen shift |
| C.N=C(CN)CN | 15.0 ± 0.5 | loss of methane |
| CC(=N)CN.CN | 19.2 ± 0.5 | loss of methylamine |
| C=N.CC(N)CN | 25.4 ± 0.5 |  |
| CCC(N)(N)CN | -2.6 ± 0.5 |  |

* * *

Start: C1=CC=CC2C=CC=12

| product | reaction energy (kcal/mol) | kind |
|---|---|---|
| C1=C=C/C=C\C=C/C=1 | -16.1 ± 0.6 | ring opening |
| C1=C[C@@H]2[C@@H]3C4=C1[C@@H]4[C@H]23 | 39.7 ± 0.3 |  |

* * *

Start: C[C@]1(O)[C@H]2C[C@]21C

| product | reaction energy (kcal/mol) | kind |
|---|---|---|
| CC(=O)[C@H]1C[C@@H]1C | -32.2 ± 0.3 |  |
| CC(=O)C1(C)CC1 | -31.5 ± 0.3 |  |
| C=C(C)/C=C(\C)O | -26.5 ± 0.3 |  |
| C=C1[C@H]2C[C@@]12C.O | 22.4 ± 0.3 | loss of water |
| C=C1CCC1(C)O | -17.9 ± 0.3 |  |
| C.C[C@@]12C[C@@H]1C2=O | 10.5 ± 0.3 | loss of methane |
| CC1=C2CC12C.O | 39.8 ± 0.3 | loss of water |